Calculated reactions and barriers (gas phase, electronic energies; relative to separate molecules; ±0.8 kcal/mol)

N1ON1NC([CH3:1])=[O:2].O=C=[C:4]=[CH2:3] → O=C=[CH:4][CH2:3][O:2]C(NN1NO1)=[CH2:1] (addition): broken C1–H5; formed O2–C3, H5–C4; barrier 32.7 kcal/mol, reaction energy -9.1 kcal/mol

C[C:1](NN1NO1)=[O:2].O=[C:4]=C=[CH2:3] → C[C:1](NN1NO1)([OH:2])[C:4](=O)C#[CH:3] (addition): broken C3–H5; formed C1–C4, O2–H5; barrier 36.6 kcal/mol, reaction energy -10.3 kcal/mol